Calculated start, saddle point and product (gas phase, no zero-point energy; ±1.9 kJ/mol)

C1NO[C@H]2O[C@@H]12 → C=N.O=CC=O

Reactant (Å):
C -0.899 0.092 0.538
N -0.959 -0.842 -0.612
O 0.437 -1.183 -0.925
C 1.162 -0.076 -0.559
O 0.671 1.173 -1.011
C 0.424 0.771 0.355
H -0.903 -0.403 1.514
H -1.750 0.765 0.463
H -1.306 -1.743 -0.298
H 2.226 -0.247 -0.600
H 0.854 1.387 1.131

Transition state (Å), 139 kJ/mol above it:
C -0.984 0.064 0.465
N -1.194 -0.922 -0.490
O 0.583 -1.206 -1.074
C 1.205 -0.331 -0.473
O 0.535 1.558 -0.921
C 0.459 0.817 0.145
H -0.917 -0.268 1.501
H -1.674 0.893 0.325
H -1.156 -1.847 -0.067
H 2.290 -0.307 -0.513
H 0.810 1.242 1.098

Product (Å), at -101 kJ/mol:
C -2.422 -0.805 0.517
N -2.301 0.072 -0.393
O 0.998 -0.873 0.539
C 1.940 -0.215 0.173
O 0.662 1.414 -1.019
C 1.749 1.058 -0.650
H -1.579 -1.247 1.048
H -3.416 -1.144 0.789
H -1.318 0.295 -0.536
H 2.981 -0.490 0.411
H 2.662 1.631 -0.884

Bond lengths, start to saddle to product (Å; atoms in order): C1–C6 1.50, 1.66, 4.71; N2–O3 1.47, 1.89, 3.56; C4–O5 1.42, 2.05, 2.39